Computed barriers for different R in [R]C1C2CCCC12 (gas phase, no zero-point energy; closed-shell steps only; lowest routes found; from a machine-learned potential)

R = trifluoromethyl: FC(F)(F)[C@@H]1[C@H]2CCC[C@H]21 → FC(F)(F)C=C1CCCC1

| R | barrier (kcal/mol) | reaction energy (kcal/mol) |
|---|---|---|
| propynyl | 62 ± 2 | -9 ± 1 |
| silyl | 62 ± 2 | -9 ± 1 |
| 4-pyridyl | 67 ± 2 | -6 ± 1 |
| chloromethyl | 68 ± 2 | -5 ± 1 |
| trifluoromethyl | 69 ± 2 | -3 ± 1 |
| methylthio | 70 ± 2 | -7 ± 1 |
| cyanomethyl | 71 ± 2 | -5 ± 1 |
| aminomethyl | 71 ± 2 | -5 ± 1 |